Loss of hydrogen fluoride: 6 computed examples (gas phase, no zero-point energy; products apart; closed-shell steps only; from a machine-learned potential, ±0.6 kcal/mol)

barrier, reaction energy in kcal/mol
- CC(C)(C[SiH3])CC(O)F → CC(C)(/C=C/O)C[SiH3].F: 56, 18
- C=COC(F)(Cl)CBr → C=CO/C(Cl)=C\Br.F: 73, 20
- NC1(F)CCC1 → F.N=C1CCC1: 46, 18
- CC1(F)CSC1 → CC1=CSC1.F: 66, 18
- CN(F)[C@@H]1C[SiH2][C@](C)(Cl)C1 → C/N=C1\C[SiH2]C(C)(Cl)C1.F: 47, -35
- CN[C@@](F)(Cl)[C@H](C)OC → C/N=C(\Cl)C(C)OC.F: 42, 9